Calculated reactions (electronic energies, gas phase; machine-learned potential)

**FCC([SiH3])Cl**
  C=CCl.F[SiH3]   Ea = 37.0 ± 0.4 kcal/mol
  FCC[SiH2]Cl   Ea = 53.7 ± 0.3 kcal/mol
  FC([SiH3])CCl   Ea = 59.4 ± 0.3 kcal/mol
  Cl.F/C=C\[SiH3]   Ea = 60.7 ± 0.3 kcal/mol  (loss of hydrogen chloride)
  Cl.F/C=C/[SiH3]   Ea = 60.9 ± 0.4 kcal/mol  (loss of hydrogen chloride)
  C=C([SiH3])Cl.F   Ea = 61.1 ± 0.4 kcal/mol  (loss of hydrogen fluoride)
  Cl.FCC=[SiH2]   Ea = 75.1 ± 2.0 kcal/mol  (loss of hydrogen chloride)